Computed reactions, easiest found (electronic energies, gas phase; reactants and products apart; closed-shell steps only; machine-learned potential, ±0.7 kcal/mol)

Start: CC(=O)NC=O.CP(C)C
* CC(=O)NC(O)CP(C)C, activation energy 81.5 kcal/mol; reaction energy -7.6 kcal/mol  (addition)
* CP(C)CC(C)(O)NC=O, activation energy 84.0 kcal/mol; reaction energy -5.2 kcal/mol  (addition)
* C.CC(=O)N(C=O)P(C)C, activation energy 86.9 kcal/mol; reaction energy -4.4 kcal/mol